Isomers by computed energy, kJ/mol (gas phase, no zero-point energy; best shapes found; from a machine-learned potential, ±2 kJ/mol)

CSC(O)C/N=C/F  0
CS[C@@H](O)[C@@H](F)C=N  16
CS[C@@H](O)[C@@H]1N[C@@H]1F  67

CC(C)(C)[N+]#CCON=O  0
CC(C)(C)N=C=C[N+](=O)O  20
CC(C)(C)[N+]#CC[N+](=O)[O-]  23

CC1=N[C@@](C)(S)[C@@H](C)[C@H]1C  0
C[C@@H]1[C@@H]2C[C@@]1(C)N[C@@]2(C)S  98
C[C@@H]1[C@@H]2C[C@@]1(C)[NH2+][C@@]2(C)[S-]  159

C=C1C(=O)NC1C  0
C=C1C(C)=NC1O  87
C[C@H]1N2C[C@@]12C=O  167
C=C1C=[N+]([O-])C1C  221
C=C=CO/N=C/C  280
C=C1[C@@H](C)N2O[C@H]12  284